Loss of propene, calculated reaction energy (gas phase, no zero-point energy; products apart; closed-shell steps only; from a machine-learned potential)

reaction energy in eV
CC(C)O/C(N)=C/N → C=CC.NCC(N)=O: -0.25 ± 0.02
CC(C)=C=NC(C)C → C=CC.CC(C)C#N: -0.19 ± 0.02
CC(C)N(S)C#CF → C=CC.FC=C=NS: -0.11 ± 0.02
C=CCC(O)/C=C(/C)F → C/C(F)=C/C=O.C=CC: 0.49 ± 0.03
C=CCC(C)(C)C(C)C → C=CC.CC(C)=C(C)C: 0.88 ± 0.02
COSC(C)(C)OC(C)C → C=CC.COSC(C)(C)O: 0.70 ± 0.03
CC(C)C(O)/C(Cl)=C(/N)F → C=CC.NC(F)/C(Cl)=C\O: 1.04 ± 0.03
C=C(N)/C(CCC)=N\C → C=CC.CN=C=C(C)N: 1.62 ± 0.03
CC(C)SCC(=O)C#N → C=CC.N#CC(=O)CS: 1.15 ± 0.03
CCCCC(=O)OP → C=C(O)OP.C=CC: 2.17 ± 0.02
CC(C)OCC(N)S → C=CC.NC(S)CO: 0.75 ± 0.02
C=C(C)C1(O)CC1 → C=CC.O=C1CC1: 1.27 ± 0.01